Calculated reaction energies (electronic energies, gas phase; products apart, ions in contact; closed-shell steps only; from a machine-learned potential)

# COC(=O)C(O)/C=C/C(=O)Cl
1. COC(=O)C(O)C=C=C=O.Cl; ΔE +44.9 ± 0.8 kcal/mol  (loss of hydrogen chloride)
2. CO.O=C/C=C/C(=O)Cl.[C-]#[O+]; ΔE +33.8 ± 0.8 kcal/mol
3. CO.O=CC(=O)/C=C/C(=O)Cl; ΔE +34.9 ± 0.8 kcal/mol  (loss of methanol)
4. COC(=O)[C@@H]1O[C@H]1CC(=O)Cl; ΔE +14.7 ± 0.8 kcal/mol
5. COC(=O)/C(O)=C\C=C(/O)Cl; ΔE +11.2 ± 0.8 kcal/mol  ([1,5] hydrogen shift)
6. COC(=O)C(O)C=C=C(O)Cl; ΔE +38.1 ± 0.8 kcal/mol  ([1,3] hydrogen shift)
7. C=CC(=O)Cl.COC(=O)C=O; ΔE +24.1 ± 0.8 kcal/mol
# N#CC(O)/C=C\C(=O)OC(F)(F)F
1. N#C/C(O)=C\C=C(/O)OC(F)(F)F; ΔE +11.3 ± 0.9 kcal/mol  ([1,5] hydrogen shift)
2. N#C[C@@H]1O[C@H]1CC(=O)OC(F)(F)F; ΔE +10.3 ± 0.9 kcal/mol
3. N#CC=C=CC(=O)OC(F)(F)F.O; ΔE +21.6 ± 0.9 kcal/mol  (loss of water)
# COCC(=O)/C=C/C(O)P(C)C
1. C=C(O)/C=C/C(O)P(C)C.C=O; ΔE +16.2 ± 0.8 kcal/mol  (loss of formaldehyde)
2. COCC(=O)C=C=CP(C)C.O; ΔE +19.3 ± 0.8 kcal/mol  (loss of water)
3. C.COCC(=O)/C=C/C(=O)PC; ΔE +11.4 ± 0.8 kcal/mol  (loss of methane)
# O=CC(=O)/C=C\C(O)c1ccco1
1. O=C/C=C\C(=O)C=O.c1ccoc1; ΔE +18.7 ± 0.5 kcal/mol
# Cc1ccc(C(=O)/C=C/C(N)O)cc1
1. Cc1ccc(C(=O)/C=C/C=O)cc1.N; ΔE +9.1 ± 1.0 kcal/mol  (loss of ammonia)
# CC(C)(C)C(=O)/C=C/C(O)C1CC1
1. CCCC(=O)/C=C/C(=O)C(C)(C)C; ΔE -22.9 ± 0.5 kcal/mol
2. CC(C)(C)C(=O)C=C=CC1CC1.O; ΔE +23.2 ± 0.5 kcal/mol  (loss of water)
# O=C/C=C\C(O)Br
1. Br.O=C/C=C\C=O; ΔE +13.9 ± 0.5 kcal/mol  (loss of hydrogen bromide)
2. O/C=C\[C@@H]1O[C@@H]1Br; ΔE +20.1 ± 0.5 kcal/mol
3. O/C=C\[C@@H]1O[C@H]1Br; ΔE +19.8 ± 0.5 kcal/mol
4. O/C=C\C=C(\O)Br; ΔE +6.4 ± 0.5 kcal/mol  ([1,5] hydrogen shift)
5. O=C/C=C\C=[OH+].[Br-]; ΔE +37.0 ± 2.1 kcal/mol  (dissociation)
6. O[C@@H]1C=C[C@@H](Br)O1; ΔE -4.5 ± 0.5 kcal/mol
7. O=C[C@@H]1[C@@H](O)[C@@H]1Br; ΔE +14.0 ± 0.5 kcal/mol
8. O/C=C/C=C\OBr; ΔE +42.4 ± 0.5 kcal/mol  ([1,5] shift of a group)
# COC(O)/C=C/C(=O)NC(C)=O
1. CC(=O)NC(=O)/C=C/C=O.CO; ΔE +13.7 ± 0.8 kcal/mol  (loss of methanol)
2. COC(O)C=C=C(O)NC(C)=O; ΔE +31.1 ± 0.8 kcal/mol  ([1,3] hydrogen shift)
3. C=CC(O)OC.CC(=O)N=C=O; ΔE +16.8 ± 0.8 kcal/mol
4. CO[C@@H](O)C[C@H]1O/C1=N\C(C)=O; ΔE +35.1 ± 0.8 kcal/mol
5. C=CC(=O)NC(C)=O.COC=O; ΔE -3.4 ± 0.8 kcal/mol
6. CO[C@@H](O)[C@@H]1CC(=O)N=C(C)O1; ΔE -0.4 ± 0.8 kcal/mol
7. C.COC(O)/C=C/C(=O)N=C=O; ΔE +11.9 ± 0.8 kcal/mol  (loss of methane)
# O=C(O)CC(=O)/C=C/C(O)[SiH3]
1. C=C(O)/C=C/C(O)[SiH3].O=C=O; ΔE +3.0 ± 0.8 kcal/mol  (loss of carbon dioxide)
2. O=C(O)C/C(O)=C/[C@@H]1[SiH2][C@H]1O; ΔE +18.7 ± 0.8 kcal/mol
3. O.O=C=CC(=O)/C=C/C(O)[SiH3]; ΔE +29.0 ± 0.8 kcal/mol  (loss of water)
4. CC(=O)/C=C/C(O)[SiH3].O=C=O; ΔE -8.1 ± 0.8 kcal/mol  (loss of carbon dioxide)
5. O=C1C=C(O)O[C@@H]1C[C@H](O)[SiH3]; ΔE +4.4 ± 0.8 kcal/mol
# COCC(=O)/C=C/CO
1. C=C(O)/C=C/CO.C=O; ΔE +15.6 ± 0.4 kcal/mol  (loss of formaldehyde)
2. OCC/C=C1/COCO1; ΔE -4.3 ± 0.4 kcal/mol
3. COCC(O)=C=CCO; ΔE +25.6 ± 0.4 kcal/mol  ([1,3] hydrogen shift)
4. C=C=CC(=O)COC.O; ΔE +22.6 ± 0.4 kcal/mol  (loss of water)
# O=C(/C=C/C(O)Br)C(F)(F)F
1. Br.O=C/C=C/C(=O)C(F)(F)F; ΔE +12.1 ± 0.8 kcal/mol  (loss of hydrogen bromide)
2. O=C(C(Br)/C=C/O)C(F)(F)F; ΔE +3.4 ± 0.8 kcal/mol  ([1,3] shift of a group)
3. O=C([C@@H]1[C@H](O)[C@H]1Br)C(F)(F)F; ΔE +9.9 ± 0.8 kcal/mol
4. O/C(=C\C=C(/O)Br)C(F)(F)F; ΔE +2.6 ± 0.8 kcal/mol  ([1,5] hydrogen shift)
5. OC(=C=CC(O)Br)C(F)(F)F; ΔE +23.7 ± 0.8 kcal/mol  ([1,3] hydrogen shift)
6. O.O=C(C=C=CBr)C(F)(F)F; ΔE +30.7 ± 0.8 kcal/mol  (loss of water)
7. C=CC(=O)C(F)(F)F.O=CBr; ΔE +13.3 ± 0.8 kcal/mol
# COC(O)/C=C/C(=O)C(F)F
1. CO.O=C/C=C/C(=O)C(F)F; ΔE +12.6 ± 0.8 kcal/mol  (loss of methanol)
2. C=O.O=C(C/C=C/O)C(F)F; ΔE +14.8 ± 0.8 kcal/mol  (loss of formaldehyde)
3. CO[C@@H]1O[C@@H]1/C=C(\O)C(F)F; ΔE +16.0 ± 0.8 kcal/mol
4. C=O.O=C(C/C=C\O)C(F)F; ΔE +13.1 ± 0.8 kcal/mol  (loss of formaldehyde)
5. CO/C(O)=C\C=C(/O)C(F)F; ΔE +0.8 ± 0.8 kcal/mol  ([1,5] hydrogen shift)
6. CO[C@@H]1O[C@@H]1CC(=O)C(F)F; ΔE +12.5 ± 0.8 kcal/mol
7. CO[C@@H]1O[C@H]1CC(=O)C(F)F; ΔE +13.1 ± 0.8 kcal/mol
8. COC(O)C=C=C(O)C(F)F; ΔE +22.8 ± 0.8 kcal/mol  ([1,3] hydrogen shift)
9. C=CC(=O)C(F)F.COC=O; ΔE +0.2 ± 0.8 kcal/mol